Calculated reactions, lowest barriers found (gas phase, electronic energies; ±0.02 eV)

product, barrier, reaction energy (eV)

Reactions of CC#C/C(C)=C(/N)[O-]
C[C-]=C=C(C)C(=N)O	1.58	0.43  ([1,3] hydrogen shift)
[CH2-]C#CC(C)C(N)=O	3.16	0.32  ([1,4] hydrogen shift)